Computed reactions, easiest found (gas phase, no zero-point energy; products apart, ions in contact; closed-shell steps only)

COCC/C=C1/C=CC=[S+]1
- C=[O+]CCCc1cccs1: barrier 23.1 ± 0.7 kcal/mol; energy change 15.8 ± 0.7 kcal/mol
- C.O=CC/C=C1/C=CC=[S+]1: barrier 96.1 ± 2.1 kcal/mol; energy change 4.5 ± 0.7 kcal/mol
C/C=C1/CCCN=N1
- C/C=C1/CCC=[NH+][N-]1: barrier 57.4 ± 0.6 kcal/mol; energy change 8.0 ± 0.6 kcal/mol
- CCC1=NN=CCC1: barrier 59.5 ± 0.7 kcal/mol; energy change -9.3 ± 0.6 kcal/mol
- CC1C2=NN1CCC2: barrier 76.0 ± 0.6 kcal/mol; energy change 55.2 ± 0.6 kcal/mol
CCC1=CN(C)[C@H]2C[C@@H]12
- CCC1=CCC=[N+](C)[CH-]1: barrier 12.9 ± 0.6 kcal/mol; energy change 7.1 ± 0.6 kcal/mol
- C=C/C=C(\C=N\C)CC: barrier 48.5 ± 2.1 kcal/mol; energy change -2.1 ± 0.6 kcal/mol
- CCc1cc(C)n(C)c1: barrier 50.4 ± 0.7 kcal/mol; energy change -33.3 ± 0.6 kcal/mol
CC[C@H](C)[C@H](C)OCCl
- CC[C@@H]1CCO[C@H]1C.Cl: barrier 62.8 ± 0.7 kcal/mol; energy change 1.7 ± 0.6 kcal/mol
- C=CC(C)CC.OCCl: barrier 63.8 ± 0.6 kcal/mol; energy change 18.5 ± 0.6 kcal/mol
- C/C=C(/C)CC.OCCl: barrier 68.6 ± 0.6 kcal/mol; energy change 16.1 ± 0.6 kcal/mol
- CCC(C)C=O.CCCl: barrier 120.3 ± 2.1 kcal/mol; energy change 6.3 ± 0.6 kcal/mol
C/C=C(\C#N)OC
- C=O.CC=C=C=N: barrier 74.1 ± 0.5 kcal/mol; energy change 50.1 ± 0.5 kcal/mol
- C=[O+][C-](C#N)CC: barrier 80.8 ± 2.1 kcal/mol; energy change 43.2 ± 0.5 kcal/mol
C=C(C)CC(F)SSC
- C=C(C)/C=C/SSC.F: barrier 56.9 ± 0.6 kcal/mol; energy change 8.5 ± 0.6 kcal/mol
- C=C(C)/C=C\F.CSS: barrier 62.9 ± 0.7 kcal/mol; energy change 23.7 ± 0.6 kcal/mol
- C=C(C)CC(F)S.C=S: barrier 74.7 ± 0.6 kcal/mol; energy change 32.3 ± 0.6 kcal/mol
- C[C@H]1CCSS[C@@H](F)C1: barrier 93.6 ± 0.7 kcal/mol; energy change -16.5 ± 0.6 kcal/mol